Addition, calculated reaction energy and barrier (electronic energies, gas phase; relative to separate molecules; closed-shell steps only)

reaction energy, barrier in kcal/mol
C=P.Cl[SiH2]Oc1ccccc1 | PC[SiH](Cl)Oc1ccccc1 | -38 ± 1 | 32 ± 1
C1=CCC=C1.CO[SiH2]Cl | Cl[SiH2]OCC1C=CCC1 | -22 ± 1 | 53 ± 2
C#[N+][O-].Cl[SiH2]Cl | O/N=C\[SiH](Cl)Cl | -38 ± 1 | 28 ± 1
C=COC.CS(=O)[SiH2]Cl | [CH2-][S+](OC(C)OC)[SiH2]Cl | 1 ± 1 | 51 ± 1
C=C/C=C/OC.FC(F)(F)c1ccc([SiH2]Cl)cc1 | COC/C=C/C[SiH](Cl)c1ccc(C(F)(F)F)cc1 | -27 ± 1 | 53 ± 1
CS[SiH2]Cl.Nc1ccccc1 | N[C@H]1C=C[C@H](CS[SiH2]Cl)C=C1 | 17 ± 1 | 80 ± 1
Nc1ccccc1.S[SiH2]Cl | N[C@H]1C=C[C@H](S[SiH2]Cl)C=C1 | 18 ± 1 | 56 ± 1
C=COC.Cl[SiH2]Cl | COCC[SiH](Cl)Cl | -32 ± 1 | 46 ± 1
C=C(N)/C=N/N.PO[C@@]12C[C@@H]1N2 | C/C(N)=C\N(N)PO[C@@]12C[C@@H]1N2 | -21 ± 1 | 33 ± 1
N.NC(=O)[SiH2]Cl | NC(N)(O)[SiH2]Cl | 5 ± 1 | 44 ± 1
C=CC(=C)OC.Fc1ccc([SiH2]Cl)cc1 | C=CC(=C)OC[C@]1(F)C=C[C@@H]([SiH2]Cl)C=C1 | 8 ± 1 | 77 ± 1
C#C[SiH2]Cl.[SiH4] | C=C([SiH3])[SiH2]Cl | -39 ± 1 | 49 ± 1
CC(=O)N[SiH2]Cl.O=CO | CC(=O)N[SiH](Cl)OCO | -35 ± 1 | 25 ± 1
CS[SiH2]Cl.Nc1ccccc1 | CS[Si@@H](Cl)[C@@H]1C=CCC(N)=C1 | 0 ± 1 | 44 ± 1
C=CC(=C)OC.N#CC[SiH2]Cl | CO/C(C)=C/C[SiH](Cl)CC#N | -35 ± 1 | 32 ± 1
C=COC.Cl[SiH2]C1CCC1 | COCC[SiH](Cl)C1CCC1 | -29 ± 1 | 41 ± 1
C=P.CN(C)[SiH2]Cl | CP[SiH](Cl)N(C)C | -40 ± 1 | 56 ± 1
CN(C)[SiH2]Cl.c1c[nH]cn1 | CN(C)[Si@@H](Cl)[C@@H]1N=CCN1 | -1 ± 1 | 38 ± 1
CN(C)[SiH2]Cl.Oc1ccccc1 | CN(C)[Si@@H](Cl)[C@H]1C=CCC=C1O | 0 ± 1 | 50 ± 1
C=CC(=C)C.Cl[SiH2]Cl | CC(C)=CC[SiH](Cl)Cl | -34 ± 1 | 28 ± 1
Cl[SiH2]Br.c1ccncc1 | Cl[Si@@H](Br)[C@H]1C=CCC=N1 | -1 ± 1 | 40 ± 1
C=CO.Cc1ccc([SiH2]Cl)cc1 | C=C1C=CC([SiH2]Cl)=C[C@@H]1[C@H](C)O | 7 ± 1 | 47 ± 1
Cl[SiH2]c1ccccc1.O=CO | OCO[SiH](Cl)c1ccccc1 | -32 ± 1 | 36 ± 1
C#N.N#CC[SiH2]Cl | C=N[SiH](Cl)CC#N | -26 ± 1 | 49 ± 1
C=CC=C.S[SiH2]Cl | C=CC(C)S[SiH2]Cl | -20 ± 1 | 38 ± 1